Easiest reactions found, calculated (gas phase, no zero-point energy; products apart; closed-shell steps only)

{
 "reactant": "CCC(C)(Cl)SSPO",
 "reactions_kcal_mol": [
  {
   "product": "C/C=C(/C)SSPO.Cl",
   "barrier": 41.8,
   "reaction_energy": 14.6,
   "error": 0.6,
   "type": "loss of hydrogen chloride"
  },
  {
   "product": "C=C(CC)SSPO.Cl",
   "barrier": 44.5,
   "reaction_energy": 16.9,
   "error": 0.6,
   "type": "loss of hydrogen chloride"
  },
  {
   "product": "CCC(C)(Cl)SS.O=P",
   "barrier": 47.9,
   "reaction_energy": 38.5,
   "error": 0.6
  },
  {
   "product": "CCC(C)(S)Cl.OP=S",
   "barrier": 51.4,
   "reaction_energy": 2.9,
   "error": 2.1
  },
  {
   "product": "CCC(C)(Cl)SPSO",
   "barrier": 60.5,
   "reaction_energy": 20.9,
   "error": 0.7
  },
  {
   "product": "C/C=C(/C)Cl.OPSS",
   "barrier": 67.6,
   "reaction_energy": 22.2,
   "error": 2.1
  }
 ]
}
{
 "reactant": "CO/C(N)=N/OCCF",
 "reactions_kcal_mol": [
  {
   "product": "C=CO/N=C(\\N)OC.F",
   "barrier": 68.0,
   "reaction_energy": 9.9,
   "error": 0.7,
   "type": "loss of hydrogen fluoride"
  },
  {
   "product": "C=CF.COC(N)N=O",
   "barrier": 73.9,
   "reaction_energy": 44.6,
   "error": 0.6
  },
  {
   "product": "C=CF.CO/C(N)=N/O",
   "barrier": 76.2,
   "reaction_energy": 16.7,
   "error": 0.6
  },
  {
   "product": "CCF.COC(=N)N=O",
   "barrier": 78.2,
   "reaction_energy": 31.4,
   "error": 2.1
  }
 ]
}
{
 "reactant": "C=C=C1CONC1=N",
 "reactions_kcal_mol": [
  {
   "product": "CC#CCONC#N",
   "barrier": 45.6,
   "reaction_energy": 13.6,
   "error": 0.6
  },
  {
   "product": "C=C=C1CON=C1N",
   "barrier": 50.2,
   "reaction_energy": -10.6,
   "error": 0.6,
   "type": "[1,3] hydrogen shift"
  },
  {
   "product": "C1=C2CONC2=NC1",
   "barrier": 105.1,
   "reaction_energy": -19.4,
   "error": 0.6
  }
 ]
}
{
 "reactant": "C/C=C1\\SN1CC",
 "reactions_kcal_mol": [
  {
   "product": "C=C.CCC1=NS1",
   "barrier": 50.4,
   "reaction_energy": 16.5,
   "error": 0.6,
   "type": "loss of ethylene"
  }
 ]
}